Hydrogen transfer between molecules: 4 computed examples (gas phase, electronic energies; relative to separate molecules; products in contact)

reaction energy, barrier in kJ/mol
CCC(O)=C=N.S=C1[C@H]2C[C@@H]12 → CCC(=[OH+])C#N.[S-][C@@H]1[C@H]2C[C@@H]12: 25 ± 9, 95 ± 9
FC1C=CSC1.O/C=C\C(F)=S → FC1CC=[S+]C1.O=C/C=C(/F)[S-]: 98 ± 4, 143 ± 4
CC(=N)CSF.O=[S+]/C=C(/Br)O[O-] → CC(=N)/C=[S+]\F.[O-]S/C=C(/Br)OO: 49 ± 9, 145 ± 9
N=C/C(N)=C\Cl.OC1NCSN1 → OC1N=[S+]CN1.[NH-]/C=C(\N)CCl: 94 ± 9, 149 ± 9